Loss of methanol: 12 computed examples (gas phase, electronic energies; products apart; closed-shell steps only; from a machine-learned potential, ±0.7 kcal/mol)

(reaction energy; kcal/mol)
C=C/C(OC)=C(\S)OC → C=CC(=C=S)OC.CO: 21.3
COC(C)(O)N=C=C=O → CC(=O)N=C=C=O.CO: 9.5
COC(O)(C=S)C1=CCC1 → CO.O=C(C=S)C1=CCC1: 11.7
C=C(C)[C@@](N)(OC)[C@@H](O)C=N → C=C(C)C(=N)C(O)C=N.CO: 15.0
CO[C@@]1(N)CS[C@H](S)C1 → CO.N=C1CSC(S)C1: 16.6
CO/C(N)=C(\Cl)CC(=N)Cl → CO.N=C=C(Cl)CC(=N)Cl: 30.3
COC(C)[B-]1(C(C)C)C[NH2+]1 → C=C[B-]1(C(C)C)C[NH2+]1.CO: 18.6
COC(C)OCCl → C=COCCl.CO: 25.5
COC(C)(O)CBr → C/C(O)=C/Br.CO: 19.1
COC(C)N=C=O → C=CN=C=O.CO: 21.6
CC[C@@H]1O[C@@H](OC)N=C1CO → CCC1OC=N/C1=C\O.CO: 13.3
COC(CF)CF → CO.F/C=C/CF: 16.8